Calculated relative energies of isomers, kJ/mol (electronic energies, gas phase; best shapes found)

| isomer | energy |
|---|---|
| CC1(C)CC(=O)C(N)(Cl)O1 | 0 |
| CC1(Cl)CCC(O)=C(N)O1 | 40 ± 3 |
| CC(=O)CC/C(O)=C(/N)Cl | 49 ± 3 |
| C=C(C)OC(N)(Cl)C(=C)O | 143 ± 3 |

| isomer | energy |
|---|---|
| C[SiH](N)c1cccs1 | 0 |
| C[SiH](N)C#C/C=C/S | 186 ± 2 |
| C=C=C(C=S)[SiH](C)N | 196 ± 2 |
| C[SiH](N)C#CCC=S | 202 ± 2 |
| C[SiH](N)C1=C=CCS1 | 318 ± 9 |